Isomers by computed energy, kcal/mol (gas phase, electronic energies; best shapes found; machine-learned potential, ±0.6 kcal/mol)

| isomer | energy |
|---|---|
| COCCC[Se](C)=O | 0 |
| [CH2-][Se+](O)CCCOC | 18 |
| COCC[CH-][Se+](C)O | 19 |